Calculated reactions, lowest barriers found (electronic energies, gas phase; reactants and products apart; closed-shell steps only)

reactant: C=NP(C)CC.NNCOCS
product: C=S.CCP(C)NC.NNC=O
barrier: 43.4 ± 0.8 kcal/mol
reaction energy: -7.5 ± 0.8 kcal/mol

reactant: C=NP(C)CC.NNCOCS
product: CCP(C)N(C)SCOCNN
barrier: 56.6 ± 2.2 kcal/mol
reaction energy: -16.2 ± 0.8 kcal/mol

---

reactant: CC(C)C1(F)CCCN1
product: CC(C)C1=NCCC1.F
barrier: 32.6 ± 0.6 kcal/mol
reaction energy: 11.1 ± 0.6 kcal/mol

reactant: CC(C)C1(F)CCCN1
product: CC(C)C1=CCCN1.F
barrier: 34.9 ± 0.6 kcal/mol
reaction energy: 18.8 ± 0.6 kcal/mol

reactant: CC(C)C1(F)CCCN1
product: CC(C)=C1CCCN1.F
barrier: 36.1 ± 0.6 kcal/mol
reaction energy: 17.9 ± 0.7 kcal/mol

reactant: CC(C)C1(F)CCCN1
product: CC(C)C1(F)C[CH-]C[NH2+]1
barrier: 81.4 ± 0.6 kcal/mol
reaction energy: 77.3 ± 0.6 kcal/mol

reactant: CC(C)C1(F)CCCN1
product: CCC/N=C(\F)C(C)C
barrier: 103.3 ± 0.6 kcal/mol
reaction energy: 9.8 ± 0.6 kcal/mol

reactant: CC(C)C1(F)CCCN1
product: CCC.FC1=NCCC1
barrier: 104.7 ± 0.6 kcal/mol
reaction energy: 19.9 ± 0.6 kcal/mol

reactant: CC(C)C1(F)CCCN1
product: C=NC(F)(CC)C(C)C
barrier: 106.9 ± 0.6 kcal/mol
reaction energy: 14.6 ± 0.6 kcal/mol